Lowest calculated barriers found (gas phase, electronic energies; products apart; closed-shell steps only; from a machine-learned potential)

**CC/C=C(\OC)C(=O)C=N**

| product | reaction energy (kcal/mol) | barrier (kcal/mol) | kind |
|---|---|---|---|
| C/C=C\C(OC)=C(\O)C=N | 3.2 ± 0.7 | 76.9 ± 0.8 | [1,5] hydrogen shift |
| CO/C(=C(\O)C=N)C1CC1 | 11.8 ± 0.7 | 86.2 ± 0.7 |  |
| CC/C=C(\OC)C1(O)C=N1 | 32.0 ± 0.7 | 92.9 ± 0.7 |  |

**C=N[Si@@H]1N=CS[C@@H]1Br**

| product | reaction energy (kcal/mol) | barrier (kcal/mol) | kind |
|---|---|---|---|
| C=N[Si]1(Br)CSC=N1 | -41.0 ± 0.6 | 34.9 ± 0.6 |  |
| [C-]#[N+][Si@@H](N=C)[C@H](S)Br | 11.4 ± 0.6 | 46.1 ± 0.6 |  |
| Br[C@H]1S[C@H]2C=N[Si@@H]1N2 | -1.8 ± 0.6 | 73.9 ± 2.1 |  |
| SC(Br)[SiH]1N=CC=N1 | 5.9 ± 0.6 | 74.8 ± 0.6 |  |
| [C-]#[N+][Si@@H]1N=CS[C@@H]1Br.[H][H] | 23.5 ± 0.6 | 88.3 ± 0.6 | loss of hydrogen |

**S=C(CCCl)OC1=CC1**

| product | reaction energy (kcal/mol) | barrier (kcal/mol) | kind |
|---|---|---|---|
| C#CCSC(=O)CCCl | -35.8 ± 0.6 | 34.7 ± 0.6 |  |
| O=C=CCC(=S)CCCl | -43.3 ± 0.6 | 50.5 ± 0.6 |  |
| C=CC(=S)OC1=CC1.Cl | 22.0 ± 0.6 | 60.8 ± 0.6 | loss of hydrogen chloride |
| O=C1C=C1.S=CCCCl | 8.7 ± 0.6 | 69.2 ± 0.7 |  |

**C[C@@]1(N)[C@@H]2C[C@](F)(CCl)[C@@H]21**

| product | reaction energy (kcal/mol) | barrier (kcal/mol) | kind |
|---|---|---|---|
| C[C@@]1(N)[C@@H]2C[C@](F)(Cl)C[C@@H]21 | -22.7 ± 0.7 | 60.2 ± 0.7 |  |
| C[C@@]1(N)[C@@H]2C=C(CCl)[C@@H]21.F | 26.8 ± 0.7 | 63.7 ± 0.7 | loss of hydrogen fluoride |
| C=CC(C)(N)/C=C(/F)CCl | -4.8 ± 0.7 | 69.0 ± 2.1 |  |
| C=C1[C@@H]2[C@H]1C[C@]2(F)CCl.N | 27.4 ± 0.7 | 78.7 ± 0.7 | loss of ammonia |

**C=C/C=N/CC(=C)F**

| product | reaction energy (kcal/mol) | barrier (kcal/mol) | kind |
|---|---|---|---|
| C=C(C)F.C=CC#N | -0.6 ± 0.6 | 49.3 ± 0.6 |  |
| C#CC/N=C/C=C.F | 28.6 ± 0.6 | 75.8 ± 0.6 | loss of hydrogen fluoride |
| C=C=CN1CC1(C)F | 26.5 ± 0.6 | 78.7 ± 0.7 |  |
| C=C(F)/C=N/C=C/C | -3.7 ± 0.6 | 84.6 ± 0.6 | [1,5] hydrogen shift |
| C#CF.C=CCN=C | 64.3 ± 0.6 | 92.4 ± 0.6 |  |
| C=N/C=C/CC(=C)F | 1.8 ± 0.6 | 101.0 ± 2.1 | [1,5] shift of a group |
| C=C(F)CCCC#N | -25.6 ± 0.6 | 122.8 ± 0.6 |  |

**C/C(F)=N/N1SC=COC1=S**

| product | reaction energy (kcal/mol) | barrier (kcal/mol) | kind |
|---|---|---|---|
| C[C@@]1(F)N=NC(=S)O[C@H]1C=S | 3.3 ± 0.8 | 43.0 ± 0.8 | [3,3] sigmatropic shift |

**CC1CCPO1**

| product | reaction energy (kcal/mol) | barrier (kcal/mol) | kind |
|---|---|---|---|
| C=CCCPO | 13.8 ± 0.4 | 63.5 ± 0.4 |  |
| C/C=C/CPO | 11.2 ± 0.4 | 73.7 ± 0.4 |  |
| C/C=C\CPO | 9.4 ± 0.4 | 75.9 ± 0.4 |  |
| CC(O)CC=P | 27.9 ± 0.4 | 76.9 ± 0.5 |  |
| CC(=O)CCP | 14.3 ± 0.4 | 83.8 ± 0.4 |  |

**C[C@@]12O[C@H]1C[C@@H](O)PS2**

| product | reaction energy (kcal/mol) | barrier (kcal/mol) | kind |
|---|---|---|---|
| CC(=O)[C@H]1C[C@@H](O)PS1 | -55.5 ± 0.7 | 24.7 ± 0.6 |  |
| C[C@@H]1SP[C@H](O)CC1=O | -53.4 ± 0.6 | 25.8 ± 2.1 |  |
| CC(=S)PC(O)CC=O | -23.3 ± 0.6 | 43.5 ± 2.1 |  |